Loss of formaldehyde: 18 computed examples (gas phase, no zero-point energy; products apart; closed-shell steps only; from a machine-learned potential)

(reaction energy, barrier; kcal/mol)
- C=C(CO)C(=S)SC(=O)O → C=C=C(S)SC(=O)O.C=O: +39.2 ± 0.7, 55.2 ± 0.7
- C/C(N)=C(\O)C(C)(Cl)C=O → C=O.CC(=N)/C(O)=C(\C)Cl: +20.9 ± 0.7, 58.5 ± 0.7
- C=C/C=N/CCO → C=CCN=C.C=O: +29.0 ± 0.5, 55.6 ± 0.5
- N#CN(CO)C(=N)C=O → C=O.N#C/N=C(/N)C=O: +10.5 ± 0.6, 21.8 ± 0.6
- C=C1NCCOC1OC → C=O.CC1=COCCN1: +12.2 ± 0.6, 51.3 ± 0.6
- CC(C)(F)C(C)(Cl)CO → C=O.CC(Cl)C(C)(C)F: +18.7 ± 0.6, 94.9 ± 0.6
- CO[C@]1(C=O)ONC[C@@H]1C → C=O.CC1CNO/C1=C/O: +25.9 ± 0.7, 62.0 ± 0.7
- C=C(Cl)C(C)(C=O)CN → C=C(Cl)C(=C)CN.C=O: +29.8 ± 0.6, 79.9 ± 0.7
- C=C/C=N/CO → C=CC=N.C=O: +17.9 ± 0.4, 46.5 ± 0.4
- COC(=O)/N=C\C=C\NC(C)=O → C=O.CC(=O)N/C=C/CN=C=O: +21.0 ± 0.8, 55.5 ± 0.8
- CC(=O)C(C=O)CO → C/C(O)=C/C=O.C=O: +16.0 ± 0.3, 39.2 ± 0.3
- C=C(OCO)C(C)(C)C → C=C(O)C(C)(C)C.C=O: +15.3 ± 0.4, 49.4 ± 0.4
- O=C=C1[C@H](CO)[C@H]1CN=O → C=O.O=C=C1CC1CN=O: +21.4 ± 0.7, 84.7 ± 0.7
- C[C@]1(N)CCO[C@H]1CO → C=O.CC1(N)CCOC1: +22.8 ± 0.6, 102.8 ± 0.6
- C=NCC(C=N)CO → C=NC/C=C\N.C=O: +23.2 ± 0.6, 35.8 ± 0.6
- COC/C=C\C=N\C(F)(F)F → C=CC/C=N/C(F)(F)F.C=O: +11.3 ± 0.8, 51.7 ± 0.8
- C=C=C=C(CO)C(C)C#N → C=CC#CC(C)C#N.C=O: +13.6 ± 0.7, 44.5 ± 0.7
- CO[C@H](F)[C@@H](Br)C=O → C=O.CO/C(F)=C/Br: +33.8 ± 0.6, 77.0 ± 0.6